Isomers, calculated energies in kJ/mol (gas phase, no zero-point energy; best shapes found; ±1.7 kJ/mol)

CCC1=C(C)C=CCC1=O < C/C=C1\C(=O)CCC=C1C < CC1=CCCC(=O)C12CC2 < C/C(=C/CC=C=O)C1CC1
0, 14, 45, 178

C[C@@]1(O)CC[C@H](F)C1 < CC(=O)CCC(C)F < CCC(F)CC(C)=O
0, 4, 12